Easiest reactions found, calculated (electronic energies, gas phase; products apart; ±0.6 kcal/mol)

Start: CN(O)/C(=C\O)SN=C=O

| product | reaction energy (kcal/mol) | barrier (kcal/mol) |
|---|---|---|
| C/N=C(/C=O)SN=C=O.O | -25.8 | 23.3 |
| CN(O)C(=S)C(O)OC#N | -1.4 | 26.9 |
| C/N=C(\C=O)SN=C=O.O | -26.6 | 30.0 |

Start: C[C@@H]1[C@@H](CBr)N1C(=O)F

| product | reaction energy (kcal/mol) | barrier (kcal/mol) |
|---|---|---|
| C=CC(CBr)/N=C(\O)F | +7.4 | 37.8 |
| CC(/C=C/Br)/N=C(\O)F | +7.2 | 39.5 |
| C[C@H]1N=C(F)O[C@@H]1CBr | -7.0 | 44.8 |
| C[C@H](Br)[C@H]1CN1C(=O)F | +0.3 | 52.7 |
| C[C@@H](F)[C@@H](CBr)N=C=O | -15.1 | 56.1 |
| C=CC(CBr)/N=C(/O)F | +4.5 | 56.2 |
| C[C@@H](N=C=O)[C@H](F)CBr | -13.2 | 58.4 |